Computed activation energies (electronic energies, gas phase; closed-shell steps only; from a machine-learned potential)

Reactions of CCC1(CN)CCCC1=O
1. C=N.CCC1=C(O)CCC1; activation energy 46 ± 1 kcal/mol
2. CCC(CN)CCC=C=O; activation energy 85 ± 1 kcal/mol
3. CCCC1(CC)CNC1=O; activation energy 85 ± 1 kcal/mol
4. CCC1=CC(=O)CCC1.N; activation energy 99 ± 2 kcal/mol  (loss of ammonia)
5. C=N.CCC1CCCC1=O; activation energy 102 ± 1 kcal/mol

* * *

Reactions of C[Se](=O)CCC1CC1
1. [CH2-][Se+](O)CCC1CC1; activation energy 41 ± 1 kcal/mol  ([1,3] hydrogen shift)
2. C[Se+](O)[CH-]CC1CC1; activation energy 43 ± 1 kcal/mol  ([1,3] hydrogen shift)

* * *

Reactions of C[C@H]1C[C@H](O)O1
1. CC(O)CC=O; activation energy 41 ± 1 kcal/mol
2. C=CC.O=CO; activation energy 51 ± 1 kcal/mol  (retro-[2+2] cycloaddition)
3. C=CO.CC=O; activation energy 57 ± 1 kcal/mol  (retro-[2+2] cycloaddition)
4. CC1C=CO1.O; activation energy 72 ± 1 kcal/mol  (loss of water)

* * *

Reactions of C=C(C)[C@H](CBr)[C@H](C)NOC
1. C=C(C)C(CBr)C(C)=N.CO; activation energy 71 ± 1 kcal/mol  (loss of methanol)

* * *

Reactions of CC/C=C(\[SiH3])C#CC(C)Cl
1. C=CC#C/C([SiH3])=C/CC.Cl; activation energy 53 ± 1 kcal/mol  (loss of hydrogen chloride)
2. CCC1=C([SiH3])C/1=C\C(C)Cl; activation energy 90 ± 2 kcal/mol
3. CC[C@H]1C[C@@H](Cl)C#C[C@@H]1[SiH3]; activation energy 124 ± 1 kcal/mol

* * *

Reactions of C/C=C(\ON(C)S)C(C)=O
1. CC(=O)C(=O)C(C)N(C)S; activation energy 19 ± 2 kcal/mol  ([1,3] shift of a group)
2. CCC(=O)C(C)=O.CN=S; activation energy 27 ± 2 kcal/mol

* * *

Reactions of BOC(=O)C(=O)F
1. O=C1O[BH2-][O+]=C1F; activation energy 2 ± 1 kcal/mol  (ring closure (ring of 5))
2. O=C1OBOC1F; activation energy 33 ± 1 kcal/mol
3. B=O.O=CC(=O)F; activation energy 45 ± 1 kcal/mol
4. BOC(=O)F.[C-]#[O+]; activation energy 47 ± 1 kcal/mol  (loss of carbon monoxide)

* * *

Reactions of C[Se](=O)CCC(C)(C)C
1. [CH2-][Se+](O)CCC(C)(C)C; activation energy 41 ± 1 kcal/mol  ([1,3] hydrogen shift)
2. C[Se+](O)[CH-]CC(C)(C)C; activation energy 43 ± 1 kcal/mol  ([1,3] hydrogen shift)
3. CC(C)(C)CC=O.C[SeH]; activation energy 100 ± 1 kcal/mol

* * *

Reactions of CC(O)(F)CCN
1. CC(=O)CCN.F; activation energy 44 ± 1 kcal/mol  (loss of hydrogen fluoride)
2. C=C(O)CCN.F; activation energy 53 ± 1 kcal/mol  (loss of hydrogen fluoride)
3. C/C(O)=C\CN.F; activation energy 57 ± 1 kcal/mol  (loss of hydrogen fluoride)
4. C=CC(C)(O)F.N; activation energy 67 ± 1 kcal/mol  (loss of ammonia)
5. C=C(F)CCN.O; activation energy 79 ± 1 kcal/mol  (loss of water)
6. C/C(F)=C\CN.O; activation energy 79 ± 1 kcal/mol  (loss of water)
7. CC(=O)F.CCN; activation energy 90 ± 1 kcal/mol
8. C.NCCC(=O)F; activation energy 90 ± 1 kcal/mol  (loss of methane)
9. C=N.CC(C)(O)F; activation energy 109 ± 1 kcal/mol
10. CC(F)(CN)CO; activation energy 119 ± 1 kcal/mol

* * *

Reactions of CC[Se](C)=O
1. C=C.C[Se]O; activation energy 26 ± 1 kcal/mol  (loss of ethylene)
2. [CH2-][Se+](O)CC; activation energy 42 ± 1 kcal/mol  ([1,3] hydrogen shift)
3. C[CH-][Se+](C)O; activation energy 44 ± 1 kcal/mol  ([1,3] hydrogen shift)
4. CC=O.C[SeH]; activation energy 101 ± 1 kcal/mol  (loss of acetaldehyde)

* * *

Reactions of CO/C(Cl)=C/CC(O)=S
1. CO/C(Cl)=C/CC(=O)S; activation energy 29 ± 1 kcal/mol  ([1,3] hydrogen shift)
2. C=CC(Cl)OC.O=C=S; activation energy 47 ± 1 kcal/mol
3. C/C=C(\Cl)OC.O=C=S; activation energy 78 ± 1 kcal/mol

* * *

Reactions of C[Se](=O)CCCCl
1. C=CCCl.C[Se]O; activation energy 27 ± 1 kcal/mol
2. C[Se+](O)[CH-]CCCl; activation energy 43 ± 1 kcal/mol  ([1,3] hydrogen shift)
3. [CH2-][Se+](O)CCCCl; activation energy 43 ± 1 kcal/mol  ([1,3] hydrogen shift)
4. C=CC[Se](C)=O.Cl; activation energy 62 ± 1 kcal/mol  (loss of hydrogen chloride)